Lowest calculated barriers found (electronic energies, gas phase; reactants and products apart; closed-shell steps only; from a machine-learned potential)

**C=CC=C.CS/C=C/CCl**
→ CS[C@@H]1CC=CC[C@H]1CCl: barrier 21.0 ± 0.7 kcal/mol, reaction energy -43.4 ± 0.7 kcal/mol  ([4+2] cycloaddition)
**CC1(C)CSP1.COC(=O)CP**
→ COC(CP)OP1SCC1(C)C: barrier 47.1 ± 0.8 kcal/mol, reaction energy -11.2 ± 0.8 kcal/mol  (addition)
→ COC(O)(CP)P1SCC1(C)C: barrier 53.5 ± 0.9 kcal/mol, reaction energy +6.0 ± 0.8 kcal/mol  (addition)
→ COP1SCC1(C)C.O=CCP: barrier 58.5 ± 0.9 kcal/mol, reaction energy +0.5 ± 0.8 kcal/mol
**CS(=O)/C=C/CCl.O=[O+][O-]**
→ CS(=O)C1OOOC1CCl: barrier 5.5 ± 1.8 kcal/mol, reaction energy -55.0 ± 1.9 kcal/mol  ([3+2] cycloaddition)
→ CS1(=O)(/C=C/CCl)OOO1: barrier 9.0 ± 1.6 kcal/mol, reaction energy -7.4 ± 1.4 kcal/mol  ([3+1] cycloaddition)
**CC(=O)C/C=C/CCl.NO**
→ CC(O)(C/C=C/CCl)NO: barrier 32.3 ± 0.7 kcal/mol, reaction energy -13.5 ± 0.7 kcal/mol  (addition)
→ CC(=O)CCC(CCl)NO: barrier 43.6 ± 0.7 kcal/mol, reaction energy -23.1 ± 0.7 kcal/mol  (addition)
→ CC(=O)CCC(CCl)ON: barrier 48.6 ± 0.7 kcal/mol, reaction energy -18.9 ± 0.7 kcal/mol  (addition)
→ CC(=O)CC(CCCl)NO: barrier 49.9 ± 0.7 kcal/mol, reaction energy -24.6 ± 0.7 kcal/mol  (addition)
→ C.NOC(=O)C/C=C/CCl: barrier 68.1 ± 0.7 kcal/mol, reaction energy -13.0 ± 0.7 kcal/mol
**CS(=O)(=O)/C=C/CCl**
→ C=S(=O)(O)/C=C/CCl: barrier 62.4 ± 0.6 kcal/mol, reaction energy +46.6 ± 0.6 kcal/mol  ([1,3] hydrogen shift)
→ CS(=O)(O)=C=CCCl: barrier 64.2 ± 0.6 kcal/mol, reaction energy +53.9 ± 0.6 kcal/mol  ([1,3] hydrogen shift)
→ CS(=O)(O)=C/C=C\Cl: barrier 71.3 ± 0.6 kcal/mol, reaction energy +37.7 ± 0.6 kcal/mol  ([1,5] hydrogen shift)
→ O=S1(=O)CC1CCCl: barrier 83.5 ± 2.1 kcal/mol, reaction energy +16.0 ± 0.6 kcal/mol
**CO.NC(=O)/C=C/CCl**
→ COC(/C=C(/N)O)CCl: barrier 26.3 ± 0.7 kcal/mol, reaction energy +4.7 ± 0.6 kcal/mol  (addition)
→ N/C(O)=C/C(CO)CCl: barrier 58.6 ± 0.7 kcal/mol, reaction energy -3.4 ± 0.6 kcal/mol  (addition)